Easiest reactions found, calculated (electronic energies, gas phase; products apart; closed-shell steps only)

{"reactant": "COC1=C(C)C[C@@H](C)C[C@@H]1C", "reactions_kj_mol": [{"product": "C=CCC(C)C/C(C)=C/OC", "barrier": 366, "reaction_energy": 99, "error": 9}, {"product": "C=O.CC1=C[C@@H](C)C[C@H](C)C1", "barrier": 429, "reaction_energy": 47, "error": 2, "type": "loss of formaldehyde"}, {"product": "C=CCC(C)C(OC)=C(C)C", "barrier": 543, "reaction_energy": 104, "error": 2}]}

* * *

{"reactant": "C=C=C(C)COCN=O", "reactions_kj_mol": [{"product": "C=C1COCNOC1=C", "barrier": 148, "reaction_energy": -119, "error": 3}, {"product": "C=CC1(C)COC=NO1", "barrier": 150, "reaction_energy": -186, "error": 3}, {"product": "C=C=C(C)C=O.C=NO", "barrier": 162, "reaction_energy": -57, "error": 3}, {"product": "C=C=C(C)CO/C=N/O", "barrier": 256, "reaction_energy": -87, "error": 3, "type": "[1,3] hydrogen shift"}, {"product": "C#CC(=C)C.O=NCO", "barrier": 303, "reaction_energy": 47, "error": 3}]}

* * *

{"reactant": "BrC#CC[C@@]12C[C@@H]1S2", "reactions_kj_mol": [{"product": "C=CC(=S)CC#CBr", "barrier": 130, "reaction_energy": -108, "error": 2}, {"product": "C=C(C=S)CC#CBr", "barrier": 134, "reaction_energy": -115, "error": 2}]}